Isomers, calculated energies in kcal/mol (gas phase, no zero-point energy; best shapes found; ±0.6 kcal/mol)

C=C(C)C(N)(F)OC  0
CC[C@@]1(C)O[C@@]1(N)F  1
COC1(F)NC1(C)C  15
CO[C@@]1(C)C[C@@]1(N)F  20

---

N#C[C@@H]1C(=O)CN2OC[C@H]12  0
CN1OCC1C(=C=O)C#N  18
CN1[OH+]C/C1=C(/C#N)[C-]=O  96